Computed reactant, transition state and product (electronic energies, gas phase; machine-learned potential, ±3 kJ/mol)

CC[C@@H]1O[SiH2][C@H](Cl)[C@@]1(F)S → CCC(O[SiH2]F)/C(S)=C/Cl

20
reactant, positions in Å
C 1.8 -0.1 -2.2
C 1.6 0.1 -0.7
C 0.2 -0.3 -0.3
O -0.8 0.6 -0.9
Si -2.1 1.0 -0.0
C -1.6 -0.2 1.4
Cl -2.1 0.2 3.0
C -0.1 -0.2 1.2
F 0.4 1.0 1.7
S 0.8 -1.6 2.0
H 2.8 0.2 -2.5
H 1.6 -1.1 -2.5
H 1.1 0.6 -2.8
H 2.3 -0.6 -0.2
H 1.8 1.1 -0.4
H -0.1 -1.3 -0.7
H -3.3 0.6 -0.7
H -2.1 2.4 0.4
H -2.0 -1.2 1.1
H 0.1 -1.4 3.2

20
transition state, 136 kJ/mol above the reactant
C 1.8 -0.1 -2.2
C 1.5 -0.1 -0.7
C 0.1 -0.5 -0.4
O -0.8 0.4 -1.0
Si -1.7 1.2 0.2
C -1.7 -0.4 1.3
Cl -2.2 -0.3 3.0
C -0.2 -0.5 1.1
F -0.2 1.4 1.2
S 0.9 -1.1 2.2
H 2.8 0.2 -2.4
H 1.7 -1.1 -2.6
H 1.1 0.5 -2.7
H 2.2 -0.8 -0.1
H 1.7 0.9 -0.3
H -0.1 -1.5 -0.7
H -3.1 1.0 -0.3
H -1.7 2.7 0.2
H -2.2 -1.1 0.8
H 0.0 -1.1 3.3

20
product, -139 kJ/mol relative to the reactant
C 1.7 -0.3 -2.0
C 1.4 -0.5 -0.5
C -0.1 -0.4 -0.3
O -0.7 0.8 -0.8
Si -1.0 2.2 -0.0
C -1.6 -1.6 1.3
Cl -2.2 -2.0 2.9
C -0.5 -0.8 1.1
F 0.3 3.0 0.5
S 0.4 0.1 2.3
H 2.8 -0.3 -2.1
H 1.3 -1.1 -2.6
H 1.3 0.6 -2.4
H 1.8 -1.4 -0.1
H 1.8 0.3 0.0
H -0.6 -1.2 -1.0
H -1.9 2.0 1.2
H -1.7 3.0 -1.0
H -2.1 -2.1 0.5
H -0.5 -0.2 3.3

Changing bonds at start, saddle and product (Å; atoms numbered as listed): Si5–C6 1.89, 1.98, 4.04; C8–F9 1.39, 1.93, 3.85; Si5–F9 2.96, 1.87, 1.59


NN1[C@H](Cl)[C@@H]1O → Cl.N/N=C/C=O (loss of hydrogen chloride)

11
reactant, positions in Å
N -0.8 1.1 1.1
N -0.1 -0.1 0.7
C 0.7 0.2 -0.6
O 1.9 -0.4 -0.7
C -0.6 -0.5 -0.6
Cl -0.6 -2.3 -0.9
H -1.5 0.8 1.7
H -0.1 1.6 1.7
H 0.7 1.2 -0.9
H 1.8 -1.4 -0.6
H -1.4 -0.0 -1.0

11
transition state, 103 kJ/mol above the reactant
N -0.9 0.7 1.6
N 0.1 0.2 0.8
C 0.8 0.3 -1.2
O 2.0 -0.3 -1.1
C -0.3 -0.1 -0.5
Cl -0.7 -2.0 -0.7
H -1.8 0.2 1.5
H -0.6 0.7 2.6
H 0.8 1.1 -1.9
H 1.8 -1.1 -0.5
H -1.3 0.3 -0.8

11
product, -70 kJ/mol relative to the reactant
N -1.1 0.4 1.6
N -0.2 0.1 0.6
C 0.8 0.5 -1.5
O 1.5 -0.4 -1.5
C -0.2 0.9 -0.4
Cl 1.1 -3.1 0.3
H -1.9 1.0 1.4
H -1.3 -0.3 2.2
H 0.8 1.2 -2.3
H 1.2 -2.0 -0.3
H -0.8 1.7 -0.5

Changing bonds at start, saddle and product (Å; atoms numbered as listed): N2–C3 1.46, 2.15, 2.36; O4–H10 0.96, 0.97, 1.95; C5–Cl6 1.75, 1.98, 4.26; Cl6–H10 2.58, 2.73, 1.29